[1,5] shift of a group: 6 computed examples (electronic energies, gas phase; closed-shell steps only)

barrier, reaction energy in eV
C[C@@]12C=C(C#CBr)[C@]1(C)O2>>CC1=CC2=C=C(Br)OC21C  1.32 ± 0.03  +0.20 ± 0.03
O=C=C/C=C\C(F)(F)F>>O=C(F)/C=C\C=C(F)F  1.66 ± 0.03  -0.23 ± 0.03
O=C=C/C=C\C1CCC1>>O=C1/C=C\C=C\CCC1  1.60 ± 0.02  -0.64 ± 0.02
O=C=C(F)C1=CCN1>>C=CC1=C(F)C(=O)N1  1.69 ± 0.02  -1.12 ± 0.02
C[Si](C)(C)/C=C/C=C=O>>CC(=O)/C=C\C=[Si](C)C  3.57 ± 0.03  +0.80 ± 0.03
O=C=C/C=C/CO>>C=C/C=C\C(=O)O  2.79 ± 0.01  -1.15 ± 0.01